Lowest calculated barriers found (gas phase, no zero-point energy; machine-learned potential, ±2 kJ/mol)

product, reaction energy, barrier (kJ/mol)

**C#C/N=C(\C)C(N)=O**
C#C/N=C(\C)C(=N)O	57	206
C#CNC1(C)NC1=O	176	207